C=CCC(=O)Cl with 15 partners: lowest calculated barriers found (gas phase, no zero-point energy; reactants and products apart; from a machine-learned potential, ±0.03 eV)

| partner | products | barrier (eV) | reaction energy (eV) |
|---|---|---|---|
| dimethylamine | C=CCC(=O)N(C)C.Cl | 0.02 | -0.61 |
| 1-methoxybutadiene | CO[C@@H]1C=CCC[C@H]1CC(=O)Cl | 1.04 | -1.89 |
| hydrogen cyanide | N=CC/C=C/C(=O)Cl | 1.42 | -0.48 |
| methyl vinyl ether | C=C/C=C(/Cl)OC(C)OC | 1.26 | -0.25 |
| 1,3-butadiene | C=CCC1(Cl)CC=CCO1 | 1.32 | -0.85 |
| ethanol | C=CCC(=O)OCC.Cl | 0.63 | -0.56 |
| 2-methoxybutadiene | COC1=CCC(CC(=O)Cl)CC1 | 1.09 | -1.96 |
| hydroxyborane | CC(BO)CC(=O)Cl | 0.61 | -1.55 |
| isoprene | CC1=CCCC(CC(=O)Cl)C1 | 1.06 | -1.98 |
| cyclopentadiene | O=C(Cl)C[C@@H]1C[C@H]2C=C[C@@H]1C2 | 0.90 | -1.27 |
| hydrogen fluoride | C=CCC(=O)F.Cl | 1.06 | -0.13 |
| hydroxylamine | C=CCC(=O)ON.Cl | 0.78 | -0.48 |
| hydrogen chloride | C=CCC(O)(Cl)Cl | 1.45 | 0.00 |
| N,N-dimethylvinylamine | CC(C/C=C/C(=O)Cl)N(C)C | 1.01 | -1.00 |
| hydrazine | C=CCC(O)(Cl)NN | 1.30 | -0.59 |